Easiest reactions found, calculated (gas phase, no zero-point energy; reactants and products apart; closed-shell steps only)

reactant: C=C1C(=O)C(=C=O)C1C
product: C=CC(=C)C(=O)C#CO
reaction energy: 131 ± 2 kJ/mol
barrier: 254 ± 2 kJ/mol

reactant: C=C1C(=O)C(=C=O)C1C
product: C/C=C1\COC#CC1=O
reaction energy: 240 ± 2 kJ/mol
barrier: 313 ± 2 kJ/mol

reactant: C=C1C(=O)C(=C=O)C1C
product: C[C@@]12C[C@@H]1C(=O)C2=C=O
reaction energy: 38 ± 2 kJ/mol
barrier: 314 ± 2 kJ/mol

reactant: C=C1C(=O)C(=C=O)C1C
product: CC1C#COCC1=C=O
reaction energy: 284 ± 2 kJ/mol
barrier: 318 ± 2 kJ/mol

reactant: C=C1C(=O)C(=C=O)C1C
product: C=C1C(=O)C(C=O)=C1C
reaction energy: 0 ± 2 kJ/mol
barrier: 337 ± 2 kJ/mol

reactant: C[C@@]1([C@]2(N)O[C@H]2Br)O[C@@]1(C)Br
product: CC(=O)[C@](C)(Br)[C@]1(N)O[C@H]1Br
reaction energy: -89 ± 3 kJ/mol
barrier: 151 ± 3 kJ/mol

reactant: C[C@@]1([C@]2(N)O[C@H]2Br)O[C@@]1(C)Br
product: C=C(Br)[C@@](C)(O)[C@]1(N)O[C@H]1Br
reaction energy: -30 ± 3 kJ/mol
barrier: 265 ± 3 kJ/mol

reactant: BC(C)OC=C.CC1ON=C1Br
product: B[C@@H](C)O[C@@H](C)N1OC(C)=C1Br
reaction energy: -60 ± 4 kJ/mol
barrier: 153 ± 4 kJ/mol

reactant: CC[C@@H](Br)[C@@H](F)NO
product: CCC(Br)/C=N/O.F
reaction energy: 14 ± 2 kJ/mol
barrier: 189 ± 2 kJ/mol

reactant: CC[C@@H](Br)[C@@H](F)NO
product: CCC(Br)/C=N\O.F
reaction energy: 18 ± 2 kJ/mol
barrier: 196 ± 2 kJ/mol

reactant: CC[C@@H](Br)[C@@H](F)NO
product: CC[C@H](F)[C@H](Br)NO
reaction energy: 10 ± 2 kJ/mol
barrier: 202 ± 2 kJ/mol

reactant: CC[C@@H](Br)[C@@H](F)NO
product: CC/C(Br)=C/NO.F
reaction energy: 65 ± 2 kJ/mol
barrier: 209 ± 2 kJ/mol

reactant: CC[C@@H](Br)[C@@H](F)NO
product: Br.C/C=C\C(F)NO
reaction energy: 93 ± 2 kJ/mol
barrier: 267 ± 2 kJ/mol

reactant: CC[C@@H](Br)[C@@H](F)NO
product: Br.CC/C=C(\F)NO
reaction energy: 95 ± 2 kJ/mol
barrier: 276 ± 2 kJ/mol

reactant: CC[C@@H](Br)[C@@H](F)NO
product: CCC(Br)C(=N)F.O
reaction energy: -125 ± 2 kJ/mol
barrier: 280 ± 2 kJ/mol

reactant: CC[C@@H](Br)[C@@H](F)NO
product: CC[C-](Br)C(F)[NH2+]O
reaction energy: 278 ± 2 kJ/mol
barrier: 297 ± 2 kJ/mol

reactant: C=NC(=O)C#CC(=C)N
product: C#N.C=C(N)C=C=C=O
reaction energy: 21 ± 3 kJ/mol
barrier: 188 ± 3 kJ/mol

reactant: C=NC(=O)C#CC(=C)N
product: C=NC1=C=C=C(N)CO1
reaction energy: 224 ± 3 kJ/mol
barrier: 252 ± 3 kJ/mol

reactant: C=NC(=O)C#CC(=C)N
product: C=C1C#CC(=O)NCN1
reaction energy: 9 ± 3 kJ/mol
barrier: 258 ± 3 kJ/mol

reactant: C=NC(=O)C#CC(=C)N
product: C=NCC(N)=C=C=C=O
reaction energy: 70 ± 3 kJ/mol
barrier: 265 ± 3 kJ/mol

reactant: C=NC(=O)C#CC(=C)N
product: C=NC(=O)C#CC(C)=N
reaction energy: -9 ± 3 kJ/mol
barrier: 274 ± 3 kJ/mol

reactant: C=NC(=O)C#CC(=C)N
product: C=NC(O)=C=C1C=C1N
reaction energy: 181 ± 3 kJ/mol
barrier: 319 ± 3 kJ/mol

reactant: C=NC(=O)C#CC(=C)N
product: C=NC(O)=C=C1NC1=C
reaction energy: 192 ± 3 kJ/mol
barrier: 326 ± 3 kJ/mol

reactant: C=C1OC1(P)C(C)=N
product: CC(=N)C1(P)CC1=O
reaction energy: -39 ± 2 kJ/mol
barrier: 114 ± 9 kJ/mol

reactant: C=C1OC1(P)C(C)=N
product: C=C(O)C(=P)C(C)=N
reaction energy: -97 ± 2 kJ/mol
barrier: 171 ± 2 kJ/mol

reactant: C=C1OC1(P)C(C)=N
product: C=C(O)C#[PH2].CC#N
reaction energy: 164 ± 2 kJ/mol
barrier: 250 ± 2 kJ/mol

reactant: C=C1OC1(P)C(C)=N
product: C=C(N)C1(P)OC1=C
reaction energy: 25 ± 2 kJ/mol
barrier: 294 ± 2 kJ/mol

reactant: CC1(O)O/C1=C/F
product: CC(=O)/C(O)=C\F
reaction energy: -143 ± 2 kJ/mol
barrier: 64 ± 2 kJ/mol

reactant: CC1(O)O/C1=C/F
product: C/C(O)=[O+]\[C-]=C\F
reaction energy: 146 ± 2 kJ/mol
barrier: 196 ± 2 kJ/mol

reactant: NN1COC(O)OC1=O
product: C=NN.O=C=O.O=CO
reaction energy: -5 ± 3 kJ/mol
barrier: 112 ± 3 kJ/mol

reactant: NN1COC(O)OC1=O
product: NN(COC=O)C(=O)O
reaction energy: -50 ± 3 kJ/mol
barrier: 170 ± 3 kJ/mol

reactant: NN1COC(O)OC1=O
product: NN(CO)C(=O)OC=O
reaction energy: 2 ± 3 kJ/mol
barrier: 181 ± 3 kJ/mol

reactant: NN1COC(O)OC1=O
product: [NH3+]N1[CH-]OC(O)OC1=O
reaction energy: 293 ± 3 kJ/mol
barrier: 297 ± 3 kJ/mol